Calculated barriers (electronic energies, gas phase; relative to separate molecules; closed-shell steps only; from a machine-learned potential)

Reactions of CC1SCON1C
* C=NC(C)SCO, activation energy 54.1 ± 0.5 kcal/mol
* C=CN(C)OCS, activation energy 57.9 ± 0.5 kcal/mol
Reactions of O=CCSC1(Cl)CO1
* Cl[C-]1COC2C[S+]1O2, activation energy 41.9 ± 0.6 kcal/mol
* [O-]/C=C/[S+]=C(/Cl)CO, activation energy 42.9 ± 0.6 kcal/mol
* O=CCSC(=O)CCl, activation energy 46.9 ± 0.6 kcal/mol
* O=CCSC(Cl)C=O, activation energy 50.8 ± 2.1 kcal/mol
* O=CCSCC(=O)Cl, activation energy 52.0 ± 0.6 kcal/mol
* C=COCOC(=S)Cl, activation energy 63.3 ± 0.6 kcal/mol
* O/C=C/SC1(Cl)CO1, activation energy 64.6 ± 0.6 kcal/mol  ([1,3] hydrogen shift)
Reactions of COC(O)(O)C#CO
* COC(=O)C#CO.O, activation energy 38.4 ± 0.3 kcal/mol  (loss of water)
* CO.O=C(O)C#CO, activation energy 38.8 ± 0.3 kcal/mol  (loss of methanol)
* COC(O)=C=C=O.O, activation energy 42.5 ± 0.3 kcal/mol  (loss of water)
* C=O.OC=C=C(O)O, activation energy 43.4 ± 0.3 kcal/mol  (loss of formaldehyde)
* COC(O)=C=C(O)O, activation energy 50.3 ± 0.3 kcal/mol  ([1,3] shift of a group)
* COC(O)(O)C=C=O, activation energy 62.9 ± 0.3 kcal/mol
Reactions of C=C1C=C(C)C(O)(O)O1
* C=C(O)/C=C(/C)C(=O)O, activation energy 37.4 ± 0.4 kcal/mol
* C=C1C=C(C)C(=O)O1.O, activation energy 40.2 ± 0.4 kcal/mol  (loss of water)
* CC(=O)/C=C(/C)C(=O)O, activation energy 49.6 ± 0.4 kcal/mol
* C=C1C[C@@]2(C)O[C@@]2(O)O1, activation energy 72.2 ± 0.4 kcal/mol
* Cc1cc(CO)oc1O, activation energy 81.6 ± 0.4 kcal/mol  ([1,5] shift of a group)
Reactions of CO[C@@]1(F)O[C@H]1O
* COC(O)(F)C=O, activation energy 27.6 ± 0.5 kcal/mol
* COC(O)C(=O)F, activation energy 58.1 ± 0.5 kcal/mol
Reactions of C=NCC(C)CCO
* CC1CCOCNC1, activation energy 49.9 ± 0.6 kcal/mol
* C/C=C/CO.C=NC, activation energy 60.0 ± 0.6 kcal/mol
* C=CC(C)CN=C.O, activation energy 73.5 ± 0.6 kcal/mol  (loss of water)
* C=N.CC1CCOC1, activation energy 87.1 ± 0.6 kcal/mol
* C=NCC(C)C.C=O, activation energy 95.3 ± 0.6 kcal/mol  (loss of formaldehyde)
* C=NC(CC)CCO, activation energy 120.5 ± 0.7 kcal/mol
* C=NC(C)CCCO, activation energy 121.7 ± 0.6 kcal/mol
Reactions of C=C(O)CN=O.SC(Br)N1CC1
* C[C@@](O)(CN=O)S[C@@H](Br)N1CC1, activation energy 41.6 ± 0.8 kcal/mol  (addition)
Reactions of COCC[C@@H]1C[C@@]1(C)O
* C=C(O)CCCCOC, activation energy 72.8 ± 2.0 kcal/mol
* COCCC1=C(C)C1.O, activation energy 82.9 ± 0.4 kcal/mol  (loss of water)
* COCCC1C=C1C.O, activation energy 83.3 ± 0.4 kcal/mol  (loss of water)
* C.COCCC1CC1=O, activation energy 98.6 ± 0.4 kcal/mol  (loss of methane)
Reactions of CC1CC=NNC1
* CC(C=N)CC=N, activation energy 64.1 ± 2.1 kcal/mol
* C=CC.C=CN=N, activation energy 64.1 ± 0.5 kcal/mol  (retro-[4+2] cycloaddition)
* C[C-]1CC=N[NH2+]C1, activation energy 78.3 ± 0.5 kcal/mol  (hydrogen shift)
* CC1C[C]NNC1, activation energy 80.0 ± 0.5 kcal/mol  ([1,2] hydrogen shift)
* C=C(C)CCN=N, activation energy 86.7 ± 0.5 kcal/mol
* C=CNN/C=C\C, activation energy 97.0 ± 0.5 kcal/mol
* CC(C)/C=C\N=N, activation energy 103.2 ± 0.5 kcal/mol
Reactions of C#CCN=C=[S+]COC
* C=C=C[S+](C#N)COC, activation energy 31.9 ± 0.6 kcal/mol  ([3,3] sigmatropic shift)
* C#CC/N=C/SC[O+]=C, activation energy 37.9 ± 0.6 kcal/mol  ([1,5] hydrogen shift)
* C#CCN=C=[S+]C.C=O, activation energy 56.1 ± 0.7 kcal/mol  (loss of formaldehyde)
* C#CC/N=C1\COC[SH+]1, activation energy 59.8 ± 2.1 kcal/mol
* C#CCN(C)C#[S+].C=O, activation energy 61.1 ± 0.8 kcal/mol  (loss of formaldehyde)
Reactions of CCC(Br)(CC)C(N)N
* CCC1(CC)[NH2+]C1N.[Br-], activation energy 34.4 ± 0.7 kcal/mol  (loss of bromide)
* Br.C/C=C(/CC)C(N)N, activation energy 47.8 ± 0.6 kcal/mol  (loss of hydrogen bromide)
* CCC(Br)(C=N)CC.N, activation energy 52.7 ± 0.6 kcal/mol  (loss of ammonia)
* CCC(C)(CBr)C(N)N, activation energy 57.2 ± 0.6 kcal/mol
* C=C(CC)C(N)N.CBr, activation energy 96.5 ± 2.1 kcal/mol  (loss of bromomethane)
Reactions of CONCS
* CO[NH2+]C[S-], activation energy 35.1 ± 0.4 kcal/mol  ([1,3] hydrogen shift)
* C=NOC.S, activation energy 49.3 ± 0.4 kcal/mol  (loss of hydrogen sulfide)
* C1NS1.CO, activation energy 52.5 ± 2.0 kcal/mol  (loss of methanol)
* COCNS, activation energy 58.7 ± 0.6 kcal/mol
* CO.N=CS, activation energy 59.2 ± 0.3 kcal/mol  (loss of methanol)